Isomers by computed energy, kJ/mol (gas phase, electronic energies; best shapes found; machine-learned potential, ±2 kJ/mol)

CCC(CCO)CC(C)=N < C=C(N)CC(CC)CCO < C=C([NH3+])[CH-]C(CC)CCO
0, 15, 250

C[C@H]1OC[C@@H](CS)O1 < C[C@@H]1OC[C@H](S)CO1 < C=C(CS)OC(C)O < CC(O)O/C=C/CS < CCOC(C=O)CS < CC(O)OC/C=C/S < C=COCC(O)CS < C=COC(CO)CS
0, 5, 30, 36, 39, 46, 67, 72